Computed reactions and barriers (gas phase, no zero-point energy; relative to the pair in contact; products in contact; ±4 kJ/mol)

CS(=O)C1CC[CH:1]=[CH:2]1.[O-][N+:4](=[CH2:3])[O-:5] → CS(=O)C1CC[CH:1]([O-:5])[CH:2]1[CH2:3][N:4]=O (two become one): broken N4-O5; formed C1-O5, C2-C3; barrier 122 kJ/mol, ΔE -28 kJ/mol

CS(=O)C1CCC=[CH:1]1.[O-][N+]([O-])=[CH2:2] → CS(=O)C1CCC=[C-:1]1.O=[N+]([O-])[CH3:2] (hydrogen transfer between molecules): broken C1-H3; formed H3-C2; barrier 145 kJ/mol, ΔE 144 kJ/mol

C=[N+:2]([O-])[O-:3].C[S:1](=O)C1C=CCC1 → C=[N:2][O-].C[S:1](=O)(C1C=CCC1)=[O:3] (substitution at oxygen): broken N2-O3; formed S1-O3; barrier 200 kJ/mol, ΔE -120 kJ/mol

CC(=O)[NH:1]CN=C=S.[O-][N+]([O-])=[CH2:2] → C/C([O-])=[N:1]/CN=C=S.O=[N+]([O-])[CH3:2] (hydrogen transfer between molecules): broken N1-H3; formed H3-C2; barrier 37 kJ/mol, ΔE -2 kJ/mol

CC(=O)[NH:1]CN=C=S.[O-][N+:3](=[CH2:2])[O-:4] → C/C([O-])=[N:1]/CN=C=S.O=[N:3][O:4][CH3:2] (exchange): broken N1-H5, C2-N3; formed H5-C2, C2-O4; barrier 307 kJ/mol, ΔE 33 kJ/mol

C=[N+]([O-])[O-:2].O=C1C=C(CCl)C(=O)[NH:1]1 → C=[N+]([O-])[OH:2].O=C1C(CCl)=CC([O-])=[N:1]1 (hydrogen transfer between molecules): broken N1-H3; formed H3-O2; barrier 7 kJ/mol, ΔE 2 kJ/mol

C=[N+]([O-])[O-:2].O=C1C=C([CH2:1]Cl)C(=O)N1 → C=[N+]([O-])[OH:2].O=C1NC([O-])=C/C1=[CH:1]/Cl (hydrogen transfer between molecules): broken C1-H3; formed H3-O2; barrier 94 kJ/mol, ΔE 62 kJ/mol

C=[N+]([O-])[O-:3].O=C1C(CCl)=C[C:2](=O)[NH:1]1 → C=[N+]([O-])[O:3][C:2](=O)/C=C(/CCl)C([O-])=[NH:1] (two become one): broken N1-C2; formed C2-O3; barrier 126 kJ/mol, ΔE 80 kJ/mol